Isomers, calculated energies in kJ/mol (electronic energies, gas phase; best shapes found; machine-learned potential, ±3 kJ/mol)

C=C(C)CCC(O)(F)F < CC1(C)CC(F)(F)CO1 < CC1(C)CC(F)(F)C1O ≈ C=C(C)CC(F)(F)CO
0, 6, 54, 54

Cc1cccsc1=O < C=C1C=C(C)C(=O)S1 < C=C(C=S)C(C)=C=O < CC1=C2CC2SC1=O < CC(=C=O)C1=CC1S < C/C(C1=CC1)=C1\OS1
0, 8, 149, 193, 294, 447

CC(=O)/C(CN)=C(/C)Cl < C/C(O)=C1/[C@@H](N)[C@]1(C)Cl < CC1=C([C@@](C)(O)Cl)[C@H]1N
0, 98, 145

N#C/C=C\N[C@@H](F)[C@H](O)[SiH3] < N=C1C=CN[C@@]1(F)[C@H](O)[SiH3] < NC1=CC=N[C@@]1(F)[C@H](O)[SiH3] < N=C1C[C@@H]2N[C@@]1(F)[C@@H]([SiH3])O2 < N=C/C=C1/N[C@]1(F)[C@H](O)[SiH3]
0, 6, 9, 23, 181

C=C(C)C(C)(N)Br < C[C@@H]1CN[C@]1(C)Br < C[C@@]1(N)C[C@@]1(C)Br
0, 35, 52

COC[n+]1ccccc1S(C)(=O)=O < COC[O+]=S(C)(=O)c1ccccn1 < C=S(O)(=[O+]COC)c1ccccn1
0, 61, 223